Calculated reaction energies (electronic energies, gas phase; products apart; from a machine-learned potential, ±0.7 kcal/mol)

CSCC(=O)C([CH2:1][CH:3]=O)=[O:2]>>CSCC(=O)C(=[CH2:1])[OH:2].[O+]#[C-:3]
broken C1-C3, C3-H4; formed O2-H4
ΔE 3.2 kcal/mol

CSC[C:2](C(=O)[CH2:1]C=[O:4])=[O:3]>>CSC[C:2]1([OH:3])C(=O)[CH:1]=C[O:4]1
broken C1-H5; formed C2-O4, O3-H5
ΔE -2.0 kcal/mol

CS[CH2:2]C(C(=O)C[CH:3]=[O:4])=[O:1]>>CS/[CH:2]=C1/C(=O)C[CH:3]([OH:4])[O:1]1
broken C2-H5; formed O1-C3, O4-H5
ΔE -2.7 kcal/mol

CSCC(=O)C(=O)[CH2:1]C=[O:2]>>CSCC(=O)C(=O)/[CH:1]=C/[OH:2]
broken C1-H3; formed O2-H3
ΔE 2.6 kcal/mol

CSCC(=O)C([CH2:1]C=O)=[O:2]>>CSCC(=O)/C(=[CH:1]\C=O)[OH:2]
broken C1-H3; formed O2-H3
ΔE 4.6 kcal/mol

CS[CH2:2]C(C(=O)CC=O)=[O:1]>>CS/[CH:2]=C(/C(=O)CC=O)[OH:1]
broken C2-H3; formed O1-H3
ΔE 3.2 kcal/mol